Calculated reaction energies (gas phase, electronic energies; products apart; from a machine-learned potential, ±2 kJ/mol)

From CO[C@H](Br)C[C@@H](C)N
* Br.CO/C=C/C(C)N, energy change 96 kJ/mol
* Br.CO/C=C\C(C)N, energy change 104 kJ/mol
* CO[C@H](CBr)[C@@H](C)N, energy change 19 kJ/mol
* C=CCC(Br)OC.N, energy change 76 kJ/mol
* CC(N)/C=C/Br.CO, energy change 101 kJ/mol
* CC=N.COC(C)Br, energy change 78 kJ/mol


From O=C1[C@H](O)[C@@H]1[SiH3]
* O=C/C(O)=C/[SiH3], energy change -134 kJ/mol
* O/C=C\[SiH3].[C-]#[O+], energy change -104 kJ/mol